Easiest reactions found, calculated (gas phase, electronic energies; reactants and products apart; closed-shell steps only)

{"reactant": "C=C1S[C@@H]2CC[C@@]1(C)C2", "reactions_kj_mol": [{"product": "C=C(S)C1(C)CC=CC1", "barrier": 278, "reaction_energy": 76, "error": 9}, {"product": "CC(=S)C1(C)CC=CC1", "barrier": 299, "reaction_energy": 59, "error": 3}, {"product": "C[C@@]12C[C@@]13CC[C@H](C3)S2", "barrier": 334, "reaction_energy": 136, "error": 3}, {"product": "C[C@@]12CC[C@H]3S[C@]1(C)[C@H]32", "barrier": 449, "reaction_energy": 102, "error": 3}]}

* * *

{"reactant": "NCC1=C(CF)C1", "reactions_kj_mol": [{"product": "C=C1C/C1=C/F.N", "barrier": 229, "reaction_energy": 47, "error": 2, "type": "loss of ammonia"}, {"product": "C=C1C/C1=C/N.F", "barrier": 254, "reaction_energy": 8, "error": 2, "type": "loss of hydrogen fluoride"}, {"product": "C=N.FCC1=CC1", "barrier": 340, "reaction_energy": 110, "error": 2}]}

* * *

{"reactant": "C#CCC(=O)/C=C(/[O-])CC(C)C", "reactions_kj_mol": [{"product": "CC(C)CC(=O)C1C=[C-]CC1=O", "barrier": 152, "reaction_energy": 80, "error": 3, "type": "ring closure (ring of 5)"}, {"product": "[C-]#CCC(=O)CC(=O)CC(C)C", "barrier": 227, "reaction_energy": 116, "error": 2, "type": "[1,5] hydrogen shift"}, {"product": "C#C/C=C(/[O-])CC(=O)CC(C)C", "barrier": 257, "reaction_energy": 16, "error": 2, "type": "[1,3] hydrogen shift"}]}

* * *

{"reactant": "CO/C=C1\\COCN1C(=O)O", "reactions_kj_mol": [{"product": "CO/C=C1\\COCN1.O=C=O", "barrier": 187, "reaction_energy": 14, "error": 3, "type": "loss of carbon dioxide"}, {"product": "CO/C=C(\\C)N(C=O)C(=O)O", "barrier": 309, "reaction_energy": -58, "error": 9}, {"product": "CO[C@@H]1[C@@H]2OCN(C(=O)O)[C@H]12", "barrier": 345, "reaction_energy": 63, "error": 3}]}

* * *

{"reactant": "C#CC(=C)[C@@H]1O[C@H]1Br", "reactions_kj_mol": [{"product": "C#CC(=C)C(Br)C=O", "barrier": 144, "reaction_energy": -75, "error": 2}, {"product": "C=C=C=CC(Br)C=O", "barrier": 249, "reaction_energy": -50, "error": 2}, {"product": "C=C1C2=CO[C@@H](Br)[C@H]12", "barrier": 258, "reaction_energy": 75, "error": 2}]}

* * *

{"reactant": "N=NC(N)N.OC1=CS1", "reactions_kj_mol": [{"product": "N=[N+](/C=C(\\O)[S-])C(N)N", "barrier": 14, "reaction_energy": -264, "error": 3}]}